Calculated start, saddle point and product (gas phase, no zero-point energy; ±1.3 kcal/mol)

CSN1CC1C1CC1 → CS/N=C(/C)C1CC1

Reactant (Å):
C -1.359 0.251 -1.146
N -1.132 0.435 0.300
C -0.040 0.708 -0.651
S -0.952 -0.996 1.251
C -2.423 -0.763 2.246
C 1.150 -0.178 -0.731
C 2.387 0.351 -1.404
C 2.361 0.170 0.086
H -2.057 0.950 -1.584
H -1.421 -0.770 -1.501
H 0.190 1.767 -0.711
H -2.441 -1.577 2.969
H -3.319 -0.807 1.631
H -2.369 0.189 2.766
H 0.940 -1.231 -0.863
H 2.344 1.361 -1.787
H 2.974 -0.334 -1.993
H 2.930 -0.642 0.512
H 2.299 1.056 0.700

Transition state (Å), 50 kcal/mol above it:
C -1.173 0.557 -1.935
N -1.229 -0.026 0.447
C -0.475 0.189 -0.681
S -0.584 -1.031 1.595
C -1.837 -0.789 2.849
C 0.890 -0.409 -0.842
C 1.997 0.398 -1.459
C 2.024 0.079 0.009
H -0.558 0.958 -2.728
H -2.212 0.847 -1.876
H -0.428 1.354 -0.733
H -1.641 -1.511 3.639
H -2.819 -0.968 2.419
H -1.780 0.220 3.248
H 0.872 -1.465 -1.078
H 1.775 1.416 -1.745
H 2.692 -0.112 -2.108
H 2.738 -0.647 0.365
H 1.804 0.879 0.701

Product (Å), at -27 kcal/mol:
C -0.717 1.546 -0.997
N -1.164 -0.208 0.540
C -0.298 0.311 -0.254
S -0.740 -1.588 1.434
C -2.337 -1.847 2.204
C 1.066 -0.225 -0.464
C 1.937 0.257 -1.595
C 2.258 0.672 -0.198
H -0.804 1.342 -2.064
H -1.677 1.884 -0.619
H 0.016 2.347 -0.876
H -2.212 -2.669 2.906
H -3.084 -2.111 1.460
H -2.638 -0.952 2.739
H 1.192 -1.259 -0.178
H 1.531 1.002 -2.261
H 2.571 -0.478 -2.067
H 3.108 0.224 0.294
H 2.051 1.692 0.086

Changing bonds at start, saddle and product (Å; atoms numbered as listed): C1–N2 1.48, 2.45, 2.37; C3–H11 1.09, 1.17, 2.15; C1–H11 2.21, 1.62, 1.09